Easiest reactions found, calculated (electronic energies, gas phase; relative to the pair in contact; products in contact; ±3 kJ/mol)

Start: C=[O+]C.NC(=O)CCF
1. COCF.[NH2+]=C1CCO1; barrier 52 kJ/mol, energy change -48 kJ/mol